Isomers by computed energy, kcal/mol (gas phase, no zero-point energy; best shapes found; ±0.6 kcal/mol)

O=CC(O)(F)C(=O)CP < O=CO/C(F)=C(\O)CP < O=C(CP)[C@]1(F)O[C@@H]1O
0.0, 8.6, 15.9

---

COC(=N)SCl < CO/C(Cl)=[NH+]/[S-] < COC1(Cl)NS1
0.0, 23.0, 23.2

---

COC(=O)\C=C/C=C\C=C/C1CO1 < CO[C@]12C=C[C@H](C=C[C@@H]1[C@@H]1CO1)O2 < COC(=O)/C=C\[C@H]1C[C@H]1/C=C1\CO1 < COC1=CC=C[C@H](/C=C\[C@@H]2CO2)O1
0.0, 9.7, 17.2, 18.3

---

C[C@@H](C(=N)N)[C@H](C)O < C[C@H](O)[C@H](C)C(=N)N < CC(=C(N)N)C(C)O < C/C(=C(\[NH-])[NH3+])C(C)O
0.0, 0.2, 11.8, 49.3

---

O=CSN(CS)CCl < SC1ON(CCl)CS1 < S=CON(CS)CCl
0.0, 29.4, 33.3

---

C/C(=C\Cl)CC=S < C[C@@]1(C=S)C[C@H]1Cl < C[C@]12C[C@H]1S[C@@H]2Cl < CC1(C(S)Cl)C=C1
0.0, 5.2, 8.4, 34.0

---

CC(C)=C(S)/C(F)=C/O < CC1(C)C(=S)[C@H](F)[C@@H]1O < CC1(C)C(S)=C(F)C1O
0.0, 4.3, 6.7

---

O[C@H]1CCS[C@@H]1F < O=CCCSCF < O/C=C\CSCF < O/C=C/CSCF < [CH2-][S+](F)CCC=O
0.0, 14.3, 19.7, 22.1, 45.8

---

C=C(C)C/N=C(/[O-])F < C=C(F)C/N=C(\C)[O-] < C=C([CH2-])CNC(=O)F < C=C([CH2-])C/N=C(/O)F
0.0, 18.6, 23.6, 56.4

---

C=C=NCP(Cl)C=C < C#CN1CCP(Cl)C1 < C#C[NH+]1C[CH-]P(Cl)C1
0.0, 0.4, 54.2